Computed barriers for different R in [R]NC(=O)NSC ([1,3] hydrogen shift) (gas phase, electronic energies; closed-shell steps only; lowest routes found; from a machine-learned potential, ±0.6 kcal/mol)

R = trimethylsilyl: CSNC(=O)N[Si](C)(C)C → CS/N=C(/O)N[Si](C)(C)C

R,barrier / kcal/mol,reaction energy / kcal/mol
trimethylsilyl,39.0,11.1
hydroxymethyl,42.0,13.1
H,43.4,13.7
methylthio,43.7,14.2
2-hydroxyethyl,44.4,16.2
methoxy,44.5,14.7
phenyl,46.4,15.9
carboxy,49.8,19.2